Computed reactant, transition state and product (gas phase, no zero-point energy; ±2 kJ/mol)

CC12CC=C1CS2 → C=CC1=C(C)SC1 (ring opening)

Reactant (Å):
C -0.63 -0.79 1.56
C 0.13 -0.36 0.34
C 0.06 -1.24 -0.94
C -0.34 0.04 -1.67
C -0.25 0.79 -0.55
C 0.52 1.96 -0.03
S 1.66 0.67 0.71
H -1.63 -1.12 1.27
H -0.14 -1.63 2.05
H -0.72 0.02 2.28
H 1.05 -1.58 -1.27
H -0.63 -2.08 -0.90
H -0.36 0.29 -2.72
H 0.04 2.54 0.76
H 0.98 2.60 -0.77

Transition state (Å), 103 kJ/mol above it:
C -0.59 -0.88 1.59
C 0.23 -0.15 0.57
C -0.08 -1.26 -1.16
C -0.57 0.05 -1.51
C -0.13 0.79 -0.44
C 0.74 1.97 -0.11
S 1.64 0.86 1.09
H -1.54 -1.18 1.15
H -0.07 -1.78 1.92
H -0.76 -0.25 2.46
H 0.99 -1.39 -1.18
H -0.64 -2.17 -1.35
H -1.11 0.35 -2.40
H 0.27 2.78 0.44
H 1.35 2.35 -0.92

Product (Å), at -118 kJ/mol:
C -0.02 -0.99 1.80
C 0.40 0.17 0.97
C -0.92 -1.25 -1.56
C -0.67 0.05 -1.37
C 0.13 0.60 -0.29
C 0.89 1.90 -0.27
S 1.42 1.53 1.46
H -0.88 -1.48 1.34
H 0.79 -1.71 1.89
H -0.29 -0.66 2.80
H -0.50 -2.01 -0.92
H -1.55 -1.58 -2.38
H -1.07 0.77 -2.07
H 0.28 2.80 -0.31
H 1.73 1.97 -0.96

Changing bonds at start, saddle and product (Å; atoms numbered as listed): C2–C3 1.56, 2.08, 3.19